Calculated reactions, lowest barriers found (gas phase, electronic energies; closed-shell steps only; ±0.8 kcal/mol)

# CC(=O)O/C=C/[N+](C)(C)[BH2-]O
1. CC(=O)C(C=O)[N+](C)(C)[BH2-]O; Ea = 57 kcal/mol; ΔE 2 kcal/mol  ([1,3] shift of a group)